Loss of methane: 10 computed examples (electronic energies, gas phase; products apart; closed-shell steps only; machine-learned potential)

barrier, reaction energy in kcal/mol
C=CC(BOC)C=C → C.C=CC(B=O)C=C: 79.0 ± 0.6, -12.9 ± 0.6
CC(=N)[Si](C)(N)O → C.C[Si](N)(O)C#N: 97.3 ± 0.5, -5.8 ± 0.5
CC1=CNC(C)C1 → C.CC1=CN=CC1: 82.8 ± 2.1, 12.6 ± 0.5
COC(C)C#CC#CF → C.CC(=O)C#CC#CF: 91.8 ± 2.1, -3.1 ± 0.6
C/N=C(\OC)OCCF → C.C=NC(=O)OCCF: 71.0 ± 0.7, -3.0 ± 0.6
CC1=C(C)[SiH](C)C=C1 → C.C=C1C=C[SiH]=C1C: 101.0 ± 0.6, 46.2 ± 0.6
C[C@](N)(S)C#C[C@H]1C=N1 → C.NC(=S)C#CC1C=N1: 77.4 ± 0.6, 1.1 ± 0.6
CC/C(N)=C(/CC)PC → C.C=C(N)/C(CC)=P\C: 82.4 ± 0.6, 20.1 ± 0.6
C/C=C(\CC)N(O)S → C.C=CC(=C)N(O)S: 83.0 ± 2.1, 20.4 ± 0.6
C=C/C(=C(\C)O)C(C)O → C.C=CC(=C=O)C(C)O: 94.8 ± 0.4, 17.8 ± 0.4